Calculated relative energies of isomers, kcal/mol (gas phase, electronic energies; best shapes found; from a machine-learned potential, ±0.6 kcal/mol)

| isomer | energy |
|---|---|
| C[SiH2][C@@H](C)/C=N\O[C@H](N)C=O | 0.0 |
| C[SiH2][C@@H](C)[C@@H]1NO[C@H](C=N)O1 | 6.8 |
| C[C@H]1[C@H](N=O)O[C@H](CN)[Si@@H]1C | 10.1 |
| C[SiH2][C@@H](C)[C@H](N=O)O/C=C\N | 25.3 |

| isomer | energy |
|---|---|
| CCC1=NC=CC1 | 0.0 |
| CCC1=CCC=N1 | 0.6 |
| C/C=C1/CCC=N1 | 1.5 |
| CCC1C=CC=N1 | 1.5 |
| C/C=C1\CC=CN1 | 7.5 |
| C1=NC2(CC1)CC2 | 12.2 |

| isomer | energy |
|---|---|
| C[C@@]12CC=N[C@]1(C)C2 | 0.0 |
| CC1=C(C)N2CC2C1 | 9.3 |
| CC1=N[C@H]2C[C@]1(C)C2 | 10.9 |
| C=C1N[C@H]2C[C@]1(C)C2 | 12.8 |
| C=C=N[C@H]1C[C@H](C)C1 | 25.9 |

| isomer | energy |
|---|---|
| OC([SiH3])C=C=S | 0.0 |
| OC=C=C([SiH3])S | 4.6 |
| OC(S)=C=C[SiH3] | 6.0 |
| OC([SiH3])C#CS | 13.2 |
| O/C([SiH3])=C\[C]S | 23.5 |

| isomer | energy |
|---|---|
| CC1=N/C(=N/O)CC(C)O1 | 0.0 |
| C=CC/C(=N\O)NC(C)=O | 5.5 |
| CC1=N/C(=N/O)CCCO1 | 9.0 |
| CC(=O)N[C@@]1(N=O)C[C@@H]1C | 24.2 |

| isomer | energy |
|---|---|
| CCCC(CC)C(N)=O | 0.0 |
| CC[C@@H]1C[C@@H](C)O[C@H]1N | 14.9 |
| CC[C@@H]1CCCO[C@H]1N | 15.4 |
| CCC(C=O)CCCN | 24.8 |
| CCCCCCOC=N | 26.2 |
| CCC(C=N)CCCO | 27.6 |
| C=CC[C@@H](CC)[C@H](N)O | 31.2 |